Easiest reactions found, calculated (electronic energies, gas phase; products apart; machine-learned potential)

Start: C/C=C1\OC(Br)CC1(C)C

| product | barrier (kcal/mol) | reaction energy (kcal/mol) | kind |
|---|---|---|---|
| CC(Br)C1=[O+][CH-]CC1(C)C | 49.1 ± 2.1 | 47.5 ± 2.1 | [1,4] shift of a group |
| CCC1(Br)OC=CC1(C)C | 93.0 ± 2.1 | 3.1 ± 0.7 |  |
| C/C=C/C(C)(C)CC(=O)Br | 95.0 ± 0.7 | -2.4 ± 0.7 |  |

Start: OCC1=CN(O)C1

| product | barrier (kcal/mol) | reaction energy (kcal/mol) | kind |
|---|---|---|---|
| C=C(/C=N/O)CO | 18.6 ± 0.5 | -28.0 ± 0.5 | ring opening |
| O.OCC1=CN=C1 | 53.8 ± 2.1 | 9.5 ± 0.5 | loss of water |
| OC[C@@]12CN1[C@@H]2O | 54.0 ± 2.1 | -20.9 ± 0.5 |  |
| [O-][N+]1=CC(CO)C1 | 67.3 ± 0.5 | -9.8 ± 0.5 | [1,4] hydrogen shift |